Easiest reactions found, calculated (gas phase, no zero-point energy; relative to separate molecules; ±4 kJ/mol)

reaction, barrier, reaction energy (kJ/mol)
C=CC(=O)CS(C)(=O)=O.CCO>>C=CC(O)(CS(C)(=O)=O)OCC,186,-38
C=CC(=O)CS(C)(=O)=O.CCO>>CCOCCC(=O)CS(C)(=O)=O,189,-70
C=CC(=O)CS(C)(=O)=O.CCO>>C=CC(=O)CS(C)(=O)(O)OCC,192,+180